Dissociation, calculated barrier (gas phase, no zero-point energy; machine-learned potential)

(barrier; kJ/mol)
CN[C@H](O)[C@](C)(Cl)NC>>CNC(O)/C(C)=[NH+]/C.[Cl-]  53 ± 3
NC(OC(N)(F)CO)=C(O)O>>NC(OC(=[NH2+])CO)=C(O)O.[F-]  38 ± 3
C=NOC1(C)C=C=C(F)N=C1>>C=[N+]=O.CC1=C[N-]C(F)=C=C1  93 ± 9
N#CCC(/C=C/[O-])[N+](=O)[O-]>>N#CC/C=C/C=O.O=N[O-]  15 ± 3
N#CCC(/C=C/[O-])[N+](=O)[O-]>>N#CC/C=C\C=O.O=N[O-]  23 ± 3
C[C@H](N)[C@H](N)Br>>CC(N)C=[NH2+].[Br-]  79 ± 2